Loss of propene: 6 computed examples (gas phase, electronic energies; products apart; closed-shell steps only)

(barrier, reaction energy; kcal/mol)
C=CCO/C=C/B(O)O>>C=CC.O=C=CB(O)O  46.3 ± 0.6  -1.9 ± 0.6
C=CCO/C=C\SC>>C=CC.CSC=C=O  48.8 ± 0.6  3.0 ± 0.6
C=CCO/C=C\Cl>>C=CC.O=C=CCl  49.7 ± 0.5  10.8 ± 0.5
C=CCO/C=C\C>>C=CC.CC=C=O  51.2 ± 0.3  4.6 ± 0.3
C=CCO/C=C/F>>C=CC.O=C=CF  51.5 ± 0.5  15.9 ± 0.5
CON(CN)CC(C)C>>C=CC.CON(C)CN  91.4 ± 2.1  23.8 ± 0.6